Calculated relative energies of isomers, kcal/mol (gas phase, no zero-point energy; best shapes found)

O=C1ONCC(=S)O1  0.0
O=C(O)N1CC(=S)O1  2.1 ± 0.6
OC12OC(=S)CN1O2  12.0 ± 0.6
[O-][N+]1=C(O)OC(=S)C1  16.0 ± 0.6

CNC(=O)C(=S)Cl  0.0
COC(=S)C(=N)Cl  15.6 ± 0.5
COC(=N)C(=S)Cl  17.9 ± 0.5
N=C1OCC1(S)Cl  22.0 ± 0.5
COC1(Cl)NC1=S  46.5 ± 0.5
COC1=C(Cl)SN1  48.5 ± 0.5
COC1=NC1(S)Cl  48.5 ± 0.5
C=[O+]/C(N)=C(/[S-])Cl  53.3 ± 2.1

NC1=C(C=O)C(F)=CC1  0.0
N=C1CC=C(F)/C1=C/O  4.3 ± 0.6
NC1=CCC(F)=C1C=O  7.0 ± 0.6
NC1C=CC(F)=C1C=O  14.4 ± 0.6

C[C@]12CC[C@H](CC1)O2  0.0
C=C1CCC(O)CC1  6.2 ± 0.3
C=C(CC)CCC=O  18.2 ± 0.3
C=CCCC(=C)CO  31.1 ± 0.3

C=C(NO)C1C(=C=O)P1Cl  0.0
C/C(=N/O)C1=C(PCl)C1=O  6.9 ± 0.7
C=C(NO)C1=C(PCl)C1=O  18.2 ± 0.7
C=C(NO)C1=C(O)C/1=P/Cl  26.9 ± 0.7

N#CC(Br)(C=O)CN  0.0
N#C[C@@]1(Br)[C@H](N)[C@H]1O  17.7 ± 0.6
N=C=C(Br)C(N)C=O  24.0 ± 0.6

C=CN=C(F)F  0.0
FC1(F)CC=N1  4.6 ± 0.4
C=NC=C(F)F  12.6 ± 0.4
FC1=NCC1F  12.8 ± 0.4
FC1(F)C2CN21  30.7 ± 0.4
FC1(F)[C-]2C[NH+]21  70.9 ± 0.4

CCN1CCCCS1  0.0
CCN1CCC(C)S1  0.1 ± 0.6
CCNCCC(C)=S  3.9 ± 0.6
C=CC(C)SNCC  12.3 ± 0.6

C[C@@H]1CC[SiH2][C@H]1CC#N  0.0
C=C(C)C(CC#N)[SiH2]C  11.4 ± 0.6
C[SiH2]C1=C(C)CN=CC1  13.5 ± 0.6
C=C(C)C1CC(=N)C[SiH2]1  15.2 ± 0.6
C=C(C)C(C=C=N)[SiH2]C  37.8 ± 0.6

CC(Cl)C(=O)CO  0.0
C/C(Cl)=C(/O)CO  8.5 ± 0.5
C[C@@H](Cl)[C@@]1(O)CO1  17.4 ± 0.5
OC1(CCCl)CO1  18.9 ± 0.5